Loss of propene: 9 computed examples (electronic energies, gas phase; products apart; closed-shell steps only; ±0.6 kcal/mol)

reaction energy in kcal/mol
- CC(C)[C@@H]1N=NCC[C@@H]1C → C=CC.CC1C=NNCC1: 16.8
- C=CCN1C=CNC=C1 → C1=CNC=CN=1.C=CC: 59.1
- CC(C)N1C=CNC=C1 → C1=CNCC=N1.C=CC: 17.6
- C=C(C)N1C=CNC=C1 → C=CC.c1cnccn1: -8.8
- CCCSC(Cl)=C=C(C)C → C=CC.CC(C)=CC(=S)Cl: 5.0
- C=C(C)O/C=C(\CCC)OC → C=CC.CC/C=C(/C=O)OC: 10.2
- CC(=C=S)C(C)C → C=CC.CC#CS: 38.1
- CCCSC(Cl)=C=C(C)C → C=CC.CC(C)=C=C(S)Cl: 25.6
- COC(N)C#CC(C)C → C#CC(N)OC.C=CC: 28.8